Addition, calculated reaction energy and barrier (gas phase, no zero-point energy; relative to separate molecules; closed-shell steps only; ±0.04 eV)

reaction energy, barrier in eV
N#C[C@H]1C[C@H]1F.OC1=COCP1 | O[C@@H]1PCO[C@H]1N=C=C1C[C@H]1F | 0.57 | 2.24
C=C[SiH2]C.CC(=S)C(=N)S | C=C[SiH](C)N/C(S)=C(/C)S | -1.64 | 1.09
C/C=C\Cl.C=C(N)C1C=N1 | C[C@H](CCl)CC(=N)[C@@H]1C=N1 | -1.14 | 1.37
CC1(C)CSP1.Cc1nsc(C(=O)Cl)n1 | Cc1nsc(C(Cl)OP2SCC2(C)C)n1 | -1.01 | 2.76
N/C=N/CPN.NC#CC=S | NC#CC(S)P(N)C/N=C/N | -1.12 | 1.89
CO[C@H]1N[C@H]1C.NC1=CCN[C]1 | CO[C@@H]1[C@H](C)N1[C@H]1NCC=C1N | -1.94 | 0.91